Isomers, calculated energies in kcal/mol (gas phase, no zero-point energy; best shapes found; ±0.6 kcal/mol)

C=C1NC=CC1(N)F  0.0
C=CNC(=C)C(=N)F  5.0
C[C@]12NC=C[C@@]1(F)N2  11.8
N[C@]1(F)C=CN2C[C@@H]21  14.9

C=C1CNCCC1C  0.0
C=C(C)C(C)CC=N  7.0
C[C@]12CNCC[C@H]1C2  7.0
C[C@H]1CCN2C[C@]12C  8.6
C[C@H]1[C@H]2CNC[C@@]12C  9.6
C[C@H]1CCN2C[C@@]12C  12.2
C=CC(C)C(=C)CN  16.1
C=CC(C)CCN=C  17.1